Easiest reactions found, calculated (gas phase, electronic energies; reactants and products apart; closed-shell steps only; from a machine-learned potential)

reactant: C/C=C1\COC1(C)N
product: C/C=C(\CO)C(C)=N
reaction energy: -12 ± 1 kcal/mol
barrier: 41 ± 1 kcal/mol

reactant: C/C=C1\COC1(C)N
product: C=C=CC.CC(N)=O
reaction energy: 2 ± 1 kcal/mol
barrier: 65 ± 1 kcal/mol

reactant: C/C=C1\COC1(C)N
product: CCC(C=O)C(C)=N
reaction energy: -18 ± 1 kcal/mol
barrier: 70 ± 1 kcal/mol

reactant: C/C=C1\COC1(C)N
product: C=C1OC/C1=C\C.N
reaction energy: 21 ± 1 kcal/mol
barrier: 78 ± 1 kcal/mol


reactant: C=C(C)/C(=C\F)C1=CCO1
product: C=CC(=O)/C(=C/F)C(=C)C
reaction energy: -24 ± 1 kcal/mol
barrier: 27 ± 1 kcal/mol

reactant: C=C(C)/C(=C\F)C1=CCO1
product: CC1=C(C2=CCO2)C(F)C1
reaction energy: 2 ± 1 kcal/mol
barrier: 48 ± 1 kcal/mol

reactant: C=C(C)/C(=C\F)C1=CCO1
product: CC1(C)/C(=C\F)C12C=CO2
reaction energy: 24 ± 1 kcal/mol
barrier: 64 ± 1 kcal/mol

reactant: C=C(C)/C(=C\F)C1=CCO1
product: C=C(C)/C(CF)=C1\C=CO1
reaction energy: 3 ± 1 kcal/mol
barrier: 75 ± 1 kcal/mol


reactant: ClCC1=NCCO1
product: C/C=N\C(=O)CCl
reaction energy: 0 ± 1 kcal/mol
barrier: 68 ± 1 kcal/mol

reactant: ClCC1=NCCO1
product: Cl/C=C1/NCCO1
reaction energy: 14 ± 1 kcal/mol
barrier: 71 ± 1 kcal/mol

reactant: ClCC1=NCCO1
product: C=C1N=CCO1.Cl
reaction energy: 19 ± 1 kcal/mol
barrier: 73 ± 1 kcal/mol

reactant: ClCC1=NCCO1
product: OCCN=C=CCl
reaction energy: 34 ± 1 kcal/mol
barrier: 83 ± 1 kcal/mol


reactant: C=CCC(S)(CO)OC
product: C=CCC(=S)CO.CO
reaction energy: 14 ± 1 kcal/mol
barrier: 39 ± 1 kcal/mol

reactant: C=CCC(S)(CO)OC
product: COC1(S)CCCOC1
reaction energy: -7 ± 1 kcal/mol
barrier: 73 ± 1 kcal/mol


reactant: C=C=CC#CF.CC(N)P(C)C
product: C=CC=C=C(F)CP(C)C(C)N
reaction energy: -55 ± 1 kcal/mol
barrier: 58 ± 1 kcal/mol


reactant: C=C1NCSCC1=O
product: C=NC(=C)C(=O)CS
reaction energy: 13 ± 1 kcal/mol
barrier: 53 ± 1 kcal/mol

reactant: C=C1NCSCC1=O
product: C=C(O)C(=C)NC=S
reaction energy: 6 ± 1 kcal/mol
barrier: 58 ± 1 kcal/mol

reactant: C=C1NCSCC1=O
product: CC1=NCSCC1=O
reaction energy: -8 ± 1 kcal/mol
barrier: 59 ± 1 kcal/mol

reactant: C=C1NCSCC1=O
product: C=C1NC[S+]2[CH-]C12O
reaction energy: 55 ± 1 kcal/mol
barrier: 68 ± 1 kcal/mol

reactant: C=C1NCSCC1=O
product: CC1=[NH+]CSC=C1[O-]
reaction energy: 18 ± 1 kcal/mol
barrier: 71 ± 1 kcal/mol

reactant: C=C1NCSCC1=O
product: C=C1N2CSCC12O
reaction energy: 28 ± 1 kcal/mol
barrier: 75 ± 1 kcal/mol


reactant: C=C(Br)C#CS
product: C=C(Br)C=C=S
reaction energy: -15 ± 1 kcal/mol
barrier: 43 ± 1 kcal/mol

reactant: C=C(Br)C#CS
product: Br.C=C=C=C=S
reaction energy: 18 ± 1 kcal/mol
barrier: 48 ± 1 kcal/mol

reactant: C=C(Br)C#CS
product: C=C=C=C(S)Br
reaction energy: 8 ± 1 kcal/mol
barrier: 57 ± 1 kcal/mol


reactant: COCSNCC(C)[SiH3]
product: CC([SiH3])CN.COC=S
reaction energy: -1 ± 1 kcal/mol
barrier: 60 ± 1 kcal/mol

reactant: COCSNCC(C)[SiH3]
product: C=O.CSNCC(C)[SiH3]
reaction energy: 11 ± 1 kcal/mol
barrier: 80 ± 1 kcal/mol


reactant: O=C[C@](Cl)(CS)N[C@H](S)Br
product: Br.O=CC(Cl)(CS)NC=S
reaction energy: 4 ± 1 kcal/mol
barrier: 19 ± 1 kcal/mol

reactant: O=C[C@](Cl)(CS)N[C@H](S)Br
product: Cl.O=C/C(CS)=N/C(S)Br
reaction energy: 14 ± 1 kcal/mol
barrier: 31 ± 1 kcal/mol

reactant: O=C[C@](Cl)(CS)N[C@H](S)Br
product: Br.O=CC(Cl)(CS)/N=C/S
reaction energy: 12 ± 1 kcal/mol
barrier: 34 ± 1 kcal/mol

reactant: O=C[C@](Cl)(CS)N[C@H](S)Br
product: O=C[C@](Cl)(CS)[NH2+][C@H]([S-])Br
reaction energy: 24 ± 1 kcal/mol
barrier: 36 ± 1 kcal/mol

reactant: O=C[C@](Cl)(CS)N[C@H](S)Br
product: O[C@@H]1SC[C@]1(Cl)N[C@H](S)Br
reaction energy: 4 ± 1 kcal/mol
barrier: 46 ± 1 kcal/mol

reactant: O=C[C@](Cl)(CS)N[C@H](S)Br
product: O[C@H]1S[C@H](Br)N[C@@]1(Cl)CS
reaction energy: -16 ± 1 kcal/mol
barrier: 46 ± 1 kcal/mol

reactant: O=C[C@](Cl)(CS)N[C@H](S)Br
product: N=C(S)Br.O/C=C(/Cl)CS
reaction energy: 19 ± 1 kcal/mol
barrier: 62 ± 1 kcal/mol


reactant: C/N=C(/CO)C1=NC(N)CC1
product: C/N=C(/CO)C1=CCC=N1.N
reaction energy: 16 ± 1 kcal/mol
barrier: 49 ± 1 kcal/mol

reactant: C/N=C(/CO)C1=NC(N)CC1
product: C/N=C(/CO)C(=N)CCC=N
reaction energy: 12 ± 1 kcal/mol
barrier: 62 ± 1 kcal/mol

reactant: C/N=C(/CO)C1=NC(N)CC1
product: C/N=C(/CO)C(=N)C/C=C/N
reaction energy: 15 ± 1 kcal/mol
barrier: 85 ± 2 kcal/mol

reactant: C/N=C(/CO)C1=NC(N)CC1
product: C/N=C\C1=NC(N)CC1.C=O
reaction energy: 26 ± 1 kcal/mol
barrier: 101 ± 1 kcal/mol


reactant: CO/C(=N/O)C(C)=N
product: CO/C(N=O)=C(\C)N
reaction energy: 13 ± 1 kcal/mol
barrier: 43 ± 1 kcal/mol

reactant: CO/C(=N/O)C(C)=N
product: C.COC(=C=N)N=O
reaction energy: 54 ± 1 kcal/mol
barrier: 90 ± 1 kcal/mol

reactant: CO/C(=N/O)C(C)=N
product: C.CO/C(C#N)=N/O
reaction energy: 12 ± 1 kcal/mol
barrier: 111 ± 2 kcal/mol


reactant: C#CP1CCC1.CC(C)(F)PF
product: CC(C)=[PH](F)/C(=C\F)P1CCC1
reaction energy: -10 ± 1 kcal/mol
barrier: 47 ± 1 kcal/mol